Computed reactions, easiest found (gas phase, no zero-point energy; reactants and products apart; closed-shell steps only)

# C=C1CSC1
  C=C=C.C=S   ΔE = 1.72 ± 0.02 eV, activation energy 2.59 ± 0.02 eV
  CC12[CH-][S+]1C2   ΔE = 2.43 ± 0.02 eV, activation energy 4.36 ± 0.02 eV

* * *

# CP(Cl)CN
  CP(N)CCl   ΔE = 0.15 ± 0.02 eV, activation energy 2.27 ± 0.02 eV
  C=PCN.Cl   ΔE = 1.89 ± 0.02 eV, activation energy 2.67 ± 0.02 eV
  C/P=C\N.Cl   ΔE = 1.35 ± 0.02 eV, activation energy 2.67 ± 0.02 eV
  C=N.CPCl   ΔE = 1.22 ± 0.02 eV, activation energy 2.68 ± 0.02 eV
  C.ClP1CN1   ΔE = 0.89 ± 0.02 eV, activation energy 3.83 ± 0.02 eV

* * *

# OC1=C(S)C(O)(O)C(=S)CC1
  O=C1CCC(=S)C(O)(O)C1S   ΔE = -0.18 ± 0.03 eV, activation energy 1.74 ± 0.03 eV
  O.O=C1C(=S)CCC(O)=C1S   ΔE = 0.32 ± 0.03 eV, activation energy 1.92 ± 0.03 eV
  O.OC1=CCC(=S)C(O)=C1S   ΔE = 0.30 ± 0.03 eV, activation energy 2.57 ± 0.03 eV
  O=C(O)[C@@]1(S)C(=S)CC[C@@H]1O   ΔE = -0.40 ± 0.03 eV, activation energy 2.95 ± 0.03 eV
  O=C(O)/C(S)=C(/O)CCC=S   ΔE = -0.02 ± 0.03 eV, activation energy 3.54 ± 0.03 eV
  CCC(=S)C(O)(O)C(S)=C=O   ΔE = 0.89 ± 0.03 eV, activation energy 4.22 ± 0.03 eV

* * *

# C#C/C=C(\C)O/C=C\C
  C=C=CC(=C)O/C=C\C   ΔE = 0.11 ± 0.02 eV, activation energy 2.33 ± 0.02 eV
  C#CC=C=C.CCC=O   ΔE = 1.18 ± 0.02 eV, activation energy 2.85 ± 0.02 eV

* * *

# C=C=C1CC1O.C=CC1CC1=S
  C=C[C@@H]1C[C@@]12SC/C2=C1\C[C@H]1O   ΔE = -2.00 ± 0.04 eV, activation energy 1.08 ± 0.04 eV
  C=C[C@@]1(C/C=C2/CC2=S)C[C@H]1O   ΔE = -1.75 ± 0.04 eV, activation energy 1.42 ± 0.04 eV

* * *

# S=C=C1NCO1
  C=[NH+]C([O-])=C=S   ΔE = -0.28 ± 0.09 eV, activation energy 1.27 ± 0.09 eV
  [S-]C1=C=[NH+]CO1   ΔE = -0.65 ± 0.09 eV, activation energy 1.89 ± 0.09 eV
  [S-]/C=C1\[NH+]=CO1   ΔE = -0.13 ± 0.09 eV, activation energy 2.63 ± 0.09 eV

* * *

# O=C=CNCNO
  C=NO.N=CC=O   ΔE = 0.09 ± 0.02 eV, activation energy 2.10 ± 0.02 eV
  N=CNC=C=O.O   ΔE = -1.24 ± 0.02 eV, activation energy 2.83 ± 0.02 eV

* * *

# COC1CCCC(=S)C1
  CO.S=C1C=CCCC1   ΔE = 0.56 ± 0.03 eV, activation energy 2.51 ± 0.03 eV
  C=C(CCCC=S)OC   ΔE = 0.88 ± 0.03 eV, activation energy 2.58 ± 0.03 eV
  COC1CCC=C(S)C1   ΔE = 0.13 ± 0.03 eV, activation energy 2.61 ± 0.03 eV